Easiest reactions found, calculated (gas phase, electronic energies; reactants and products apart; from a machine-learned potential)

Start: Fc1ccc(-c2ccccc2)cc1.[N-]=[N+]=N

| product | barrier (kcal/mol) | reaction energy (kcal/mol) |
|---|---|---|
| Fc1ccc([C@]23C=CC=C[C@H]2NN=N3)cc1 | 39 ± 1 | 11 ± 1 |


Start: [N-]=[N+]=N.c1ccccc1

| product | barrier (kcal/mol) | reaction energy (kcal/mol) |
|---|---|---|
| C1=C[C@H]2N=NN[C@H]2C=C1 | 36 ± 1 | 10 ± 1 |
| C1=C[C@H]2N[C@H]2C=C1.N#N | 42 ± 1 | -22 ± 1 |
| [N-]=[N+]=NC1C=CC=CC1 | 43 ± 1 | 16 ± 1 |
| N=[N+]1[N-][C@@H]2C=C[C@H]1C=C2 | 58 ± 1 | 39 ± 1 |
| N#N.Nc1ccccc1 | 69 ± 2 | -69 ± 1 |


Start: CP(C)c1ccccc1.[N-]=[N+]=N

| product | barrier (kcal/mol) | reaction energy (kcal/mol) |
|---|---|---|
| CP(C)C1=CC=C[C@H]2N=NN[C@@H]12 | 37 ± 1 | 7 ± 1 |
| CP(C)C1=C[C@H]2NN=N[C@H]2C=C1 | 38 ± 1 | 8 ± 1 |
| CP(C)C1=CC=CCC1N=[N+]=[N-] | 41 ± 1 | 13 ± 1 |
| CP(C)C1=CCC(N=[N+]=[N-])C=C1 | 43 ± 1 | 13 ± 1 |


Start: COCc1ccccc1.[N-]=[N+]=N

| product | barrier (kcal/mol) | reaction energy (kcal/mol) |
|---|---|---|
| COC[C@]12C=CC=C[C@H]1NN=N2 | 37 ± 1 | 8 ± 1 |
| COCC1=CC=CCC1N=[N+]=[N-] | 41 ± 1 | 15 ± 1 |
| COCN(N=N)c1ccccc1 | 84 ± 1 | -6 ± 1 |


Start: COC(=O)c1ccccc1.[N-]=[N+]=N

| product | barrier (kcal/mol) | reaction energy (kcal/mol) |
|---|---|---|
| COC(=O)C1=C[C@H]2N=NN[C@H]2C=C1 | 35 ± 1 | 10 ± 1 |
| COC(=O)C1=CC=C[C@H]2NN=N[C@@H]12 | 36 ± 1 | 9 ± 1 |
| COC(=O)C1=CC=CCC1N=[N+]=[N-] | 44 ± 1 | 15 ± 1 |
| COC(=O)[C@H]1C=CC=C[C@@H]1N=[N+]=[N-] | 46 ± 1 | 19 ± 1 |
| CONC(=O)c1ccccc1.N#N | 47 ± 2 | -23 ± 1 |


Start: Br.CP(C)c1ccccc1

| product | barrier (kcal/mol) | reaction energy (kcal/mol) |
|---|---|---|
| CP(C)C1(Br)C=CCC=C1 | 37 ± 1 | 12 ± 1 |
| CP(C)C1=CCC=CC1Br | 37 ± 1 | 13 ± 1 |
| CP(C)[C@H]1C=CC=C[C@@H]1Br | 39 ± 1 | 12 ± 1 |
| CP(C)[C@@H]1C=C[C@@H](Br)C=C1 | 39 ± 1 | 13 ± 1 |
| CP(C)C1(Br)C=CC=CC1 | 40 ± 1 | 13 ± 1 |
| CP(C)C1=CC=CCC1Br | 41 ± 1 | 11 ± 1 |
| CP(C)C1=CC=CC(Br)C1 | 41 ± 1 | 10 ± 1 |
| CP(C)C1=CC(Br)CC=C1 | 42 ± 1 | 11 ± 1 |
| CP(C)C1=CCC(Br)C=C1 | 42 ± 1 | 11 ± 1 |


Start: Br.OCc1ccccc1

| product | barrier (kcal/mol) | reaction energy (kcal/mol) |
|---|---|---|
| OCC1(Br)C=CC=CC1 | 33 ± 1 | 10 ± 1 |
| OCC1=CC=CC(Br)C1 | 41 ± 1 | 11 ± 1 |
| OCC1=CC=CCC1Br | 41 ± 1 | 11 ± 1 |
| OCC1=CCC(Br)C=C1 | 43 ± 1 | 12 ± 1 |
| OC[C@H]1C=CC=C[C@@H]1Br | 44 ± 1 | 13 ± 1 |


Start: Br.C#Cc1ccccc1

| product | barrier (kcal/mol) | reaction energy (kcal/mol) |
|---|---|---|
| C=C(Br)c1ccccc1 | 30 ± 1 | -31 ± 1 |
| Br/C=C/c1ccccc1 | 42 ± 1 | -31 ± 1 |
| BrC=C=C1C=CC=CC1 | 42 ± 1 | 14 ± 1 |
| C#CC1=CC=CC(Br)C1 | 43 ± 1 | 11 ± 1 |
| C#CC1=CC(Br)CC=C1 | 43 ± 1 | 13 ± 1 |
| C#C[C@@H]1C=C[C@@H](Br)C=C1 | 43 ± 1 | 18 ± 1 |
| C#CC1=CCC(Br)C=C1 | 45 ± 1 | 13 ± 1 |
| C#CC1=CC=CCC1Br | 45 ± 1 | 12 ± 1 |
| C#CC1(Br)C=CC=CC1 | 45 ± 1 | 18 ± 1 |
| C#C[C@H]1C=CC=C[C@@H]1Br | 49 ± 1 | 18 ± 1 |